Substitution at carbon, calculated reaction energy and barrier (electronic energies, gas phase; relative to the pair in contact; products in contact; closed-shell steps only; machine-learned potential, ±2 kJ/mol)

(reaction energy, barrier; kJ/mol)
- CC(=O)OCN=C=S.[Br-] → CC(=O)OCBr.N#C[S-]: +19, 97
- C[S-].S=C=NCCCl → CSCCCl.N#C[S-]: -116, 81
- NC(=O)CN=C=S.O=P([O-])(O)O → N#C[S-].NC(=O)COP(=O)(O)O: -36, 276
- CN=C=S.C[S-] → CSC.N#C[S-]: -120, 58
- S=C=NCCCl.[F-] → FCCN=C=S.[Cl-]: -93, 46
- S=C=NCC1CC1.[Cl-] → ClCC1CC1.N#C[S-]: +8, 117